Calculated barriers for different R in [R]C1=CCC1 with hydrogen cyanide (addition) (gas phase, electronic energies; relative to separate molecules; lowest routes found)

R = dihydroxyboryl: C#N.OB(O)C1=CCC1 → C=NC1CC=C1B(O)O

barrier, reaction energy (kJ/mol)
- methyl  189 ± 2  -13 ± 2
- propargyl  189 ± 3  -12 ± 3
- fluoro  196 ± 2  -7 ± 2
- 2-furyl  184 ± 3  -16 ± 3
- methylsulfonyl  191 ± 3  -15 ± 3
- dimethylphosphino  187 ± 3  -14 ± 3
- H  190 ± 2  -11 ± 2
- methoxy  199 ± 2  -9 ± 2
- dihydroxyboryl  187 ± 3  -16 ± 3
- tert-butyl  190 ± 3  -13 ± 3
- mercapto  188 ± 2  -13 ± 2
- hydroxy  192 ± 2  -8 ± 2
- 2-hydroxyethyl  192 ± 3  -8 ± 3
- chloro  191 ± 2  -10 ± 2
- 4-fluorophenyl  187 ± 4  -11 ± 4